[R]CBr with hydrazine (substitution at carbon): computed barriers against R (gas phase, no zero-point energy; relative to separate molecules; closed-shell steps only; lowest routes found; from a machine-learned potential)

R = fluoromethyl: FCCBr.NN → N[NH2+]CCF.[Br-]

barrier, kJ/mol
CC(=O)NCBr.NN → CC(=O)NC[NH2+]N.[Br-]: 105 ± 2
NN.O=C(O)CCBr → N[NH2+]CCC(=O)O.[Br-]: 105 ± 3
NN.OCBr → N[NH2+]CO.[Br-]: 116 ± 2
COCBr.NN → COC[NH2+]N.[Br-]: 119 ± 2
C=CCBr.NN → C=CC[NH2+]N.[Br-]: 161 ± 2
NN.[SiH3]CBr → N[NH2+]C[SiH3].[Br-]: 195 ± 2
CCCBr.NN → CCC[NH2+]N.[Br-]: 197 ± 2
FCCBr.NN → N[NH2+]CCF.[Br-]: 206 ± 2
COC(=O)CBr.NN → COC(=O)C[NH2+]N.[Br-]: 208 ± 3
CBr.NN → C[NH2+]N.[Br-]: 215 ± 1